Calculated reaction energies (gas phase, electronic energies; reactants and products apart; machine-learned potential)

N[CH2:1][Br:2].c1c[cH:3][cH:4]o1>>N[CH2:1][C@@H:4]1OC=C[C@@H:3]1[Br:2]
broken C1–Br2; formed C1–C4, Br2–C3
ΔE -5.1 ± 0.6 kcal/mol

BrC[NH2:1].c1c[cH:3]o[cH:2]1>>BrC[NH:1][CH:2]1C=C[CH2:3]O1
broken N1–H4; formed N1–C2, H4–C3
ΔE -2.1 ± 0.6 kcal/mol

N[CH2:1]Br.c1c[cH:3]o[cH:2]1>>N[C@@H:1](Br)[C@H:3]1C=C[CH2:2]O1
broken C1–H4; formed C1–C3, H4–C2
ΔE -6.5 ± 0.6 kcal/mol

BrC[NH2:1].c1c[cH:2][cH:3]o1>>BrC[NH:1][CH:3]1OC=C[CH2:2]1
broken N1–H4; formed N1–C3, H4–C2
ΔE -4.8 ± 0.6 kcal/mol

C([NH2:1])[CH2:2][F:3].[SH2:4]>>C1[NH:1][CH2:2]1.[FH:3].[SH2:4]
broken N1–H5, C2–F3, S4–H6; formed N1–C2, F3–H6, H5–S4
ΔE +25.3 ± 0.3 kcal/mol

FC[CH2:1][NH2:2].[SH2:3]>>FC[CH2:1][SH:3].[NH3:2]
broken C1–N2, S3–H4; formed C1–S3, N2–H4
ΔE -5.5 ± 0.4 kcal/mol

CCCC(C)(C[PH2:3])[CH:1]=[C:2]=N>>CCC[C@@]1(C)C[PH:3][C@@H:1]1[CH:2]=N
broken P3–H4; formed C1–P3, C2–H4
ΔE -12.2 ± 0.7 kcal/mol

CC[CH2:1][C:2](C)(C=C=[NH:3])CP>>C/[C:2](=C/C#[N:3])CP.CC[CH3:1]
broken C1–C2, N3–H4; formed C1–H4
ΔE -9.5 ± 0.7 kcal/mol

O=C/C=C/[CH:1]=[O:2].[O+](=[CH2:3])[O-:4]>>O=C/C=C/[CH:1]1[O:2][CH2:3]O[O:4]1
formed C1–O4, O2–C3
ΔE -51.1 ± 0.4 kcal/mol

O=C/[CH:1]=[CH:2]/C=O.[O+](=[CH2:3])[O-:4]>>O=C[C@@H:1]1[C@@H:2](C=O)[O:4]O[CH2:3]1
formed C1–C3, C2–O4
ΔE -60.1 ± 0.4 kcal/mol

C=[O+:3][O-:4].O=C/[CH:1]=[CH:2]/C=O>>C=[O:3].O=C[C@H:1]1[C@H:2](C=O)[O:4]1
broken O3–O4; formed C1–O4, C2–O4
ΔE -74.3 ± 0.4 kcal/mol

O=C/C=C/[CH:1]=[O:2].[O+](=[CH2:3])[O-:4]>>O=C/C=C/[CH:1]1[O:2][O:4]O[CH2:3]1
formed C1–C3, O2–O4
ΔE -1.7 ± 0.4 kcal/mol